Calculated relative energies of isomers, kcal/mol (gas phase, no zero-point energy; best shapes found; ±0.6 kcal/mol)

isomer,energy
CC(N=C=O)c1ccc(F)cc1,0
O=C1CC(c2ccc(F)cc2)N1,7
OC1=NC(c2ccc(F)cc2)C1,23

isomer,energy
CC#CC(CC1CCC1)N=C=O,0
CC#C[C@@H]1NC(=O)[C@H]1C1CCC1,5
CC#CC(=N)C(C=O)C1CCC1,15
CC#C[C@@H]1N=C(O)[C@H]1C1CCC1,22
C/C=C1\[C@H]2[C@H](C3CCC3)C(=O)N12,25
CC#CC1NC(O)=C1C1CCC1,37

isomer,energy
C#CCC(C)N=C=O,0
C#CCC1CC(=O)N1,9
C=C=CC(=O)CC=N,15

isomer,energy
CO[C@@H]1NC(=O)[C@H]1P(C)C,0
CO[C@@H]1N=C(O)[C@H]1P(C)C,17
COC1NC(O)=C1P(C)C,28

isomer,energy
O=C1C[C@@H]2C[C@H]1CN2,0
C=CCC1CNC1=O,12
O=C1C2CCCN1C2,17
C1COC2=NCC2C1,26
C=CCC1CN=C1O,28
C=CCC1CN1C=O,33
C=CC/C=C(\[O-])[NH+]=C,48
C=CCOC1=CCN1,54

isomer,energy
BCC(C(=C)O)C(=O)C(=C)C,0
CC1=[O+][BH2-]CC1C1=C(C)CO1,0
BCC(C(=C)O)C1=C(C)CO1,27
BCC(C(=C)O)C(=C=C)OC,41
BC[C@@H]1[C@@](C)(O)[C@@]12OC=C2C,43

isomer,energy
N=C1CN1C(=O)CN,0
NCC(=O)/N=C1\CN1,3
C=C1NN1C(=O)CN,25
C=C=[NH+]/N=C(\[O-])CN,28
C=C=[NH+]/N=C(/[O-])CN,39
C=C1[N-][NH+]1C(=O)CN,41

isomer,energy
CC(Br)N=C=O,0
O=C1CC(Br)N1,8
N=CCC(=O)Br,11
NC(Br)C=C=O,20
OC1=NC(Br)C1,24
OC1=CC(Br)N1,39

isomer,energy
CC1=C(C)C(C)(Cl)N(C)CO1,0
CC1=C(C)N(C)[C@@H](Cl)O[C@H]1C,3
C[C@@H]1OCN(C)[C@@]2(Cl)C[C@@]12C,20
C=NCOC(C)/C(C)=C(\C)Cl,23

isomer,energy
CC1(C)COCOC1(F)S,0
C[C@](F)(S)[C@]1(C)COCO1,5
CC(C)COCOC(F)=S,9
CC(C)(COCO)C(F)=S,10